Isomers, calculated energies in kcal/mol (electronic energies, gas phase; best shapes found)

isomer,energy
OCC1(C(F)F)CC=CO1,0.0
OCC1CC(C(F)F)=CO1,1.9 ± 0.7
FC(F)[C@@]12CO[C@@H](CO1)C2,2.0 ± 0.7
OCC1(C(F)F)C=CCO1,4.7 ± 0.7
OCC1C=C(C(F)F)CO1,5.8 ± 0.7
OCC1CC(=C(F)F)CO1,10.7 ± 0.7

isomer,energy
N=CC1CCC(=S)N1,0.0
CCC1C=NC(=S)N1,1.0 ± 0.6
N=CC1CCC(S)=N1,9.4 ± 0.6
CCC(=S)/N=C/C=N,22.8 ± 0.6
CCC(=S)/N=C\C=N,24.5 ± 0.6
C=C(S)NC(=C)C=N,28.4 ± 0.6
N=C=CCCC(=N)S,31.9 ± 0.6

isomer,energy
C=C1COC(C)=C1Cl,0.0
C=C1CCC1(Cl)C=O,12.7 ± 0.6
C=C1CO[C@@H]2C[C@]12Cl,21.4 ± 0.6
O=CCC(Cl)=C1CC1,26.0 ± 0.6
C[C@]12CO[C@@H]3[C@H]1[C@@]32Cl,36.9 ± 0.6
C=C(CO)C1(Cl)C=C1,50.1 ± 0.6
ClC1=C2COC(C1)C2,74.0 ± 2.1

isomer,energy
C=C(CC)NC=O,0.0
C/C=C1/COCN1,19.1 ± 0.5
C=N/C(=C\C)CO,26.9 ± 0.5
C[C@@H]1[C@@H]2COCN12,30.6 ± 0.5

isomer,energy
OC1C[NH+]=[Si-]1,0.0
O=C[SiH]1CN1,8.8 ± 0.3
O=C[NH+]1C[SiH-]1,10.5 ± 0.4
C=[NH+]/[SiH]=C\[O-],17.2 ± 0.4

isomer,energy
C=C1B(S)CSC1=O,0.0
O=C1C=CB(S)CS1,1.4 ± 0.6
C#CC(=O)SCBS,51.6 ± 0.6
OC1=C=CS[BH-]2C[S+]21,66.0 ± 0.6